Calculated reaction path (gas phase, no zero-point energy; from a machine-learned potential, ±1.9 kJ/mol)

COC/[O+]=C(/C)CC(=O)O → C[OH+]CO/C(C)=C/C(=O)O ([1,5] hydrogen shift)

Start (Å)
C -0.38 0.95 -0.17
C -0.99 2.27 -0.39
O -0.68 0.05 -0.98
C 0.60 0.76 0.94
C 1.99 1.06 0.40
O 2.25 1.08 -0.77
O 2.85 1.25 1.39
H -1.81 2.22 -1.10
H -0.20 2.90 -0.80
H -1.31 2.72 0.55
H 0.37 1.44 1.76
H 0.59 -0.26 1.33
H 3.73 1.41 1.02
C -0.01 -1.36 -0.95
O -0.36 -2.03 0.15
C -1.63 -2.71 0.07
H -0.37 -1.75 -1.89
H 1.05 -1.13 -0.96
H -2.45 -2.00 0.09
H -1.67 -3.31 -0.83
H -1.67 -3.36 0.94

Saddle point (Å), 144 kJ/mol above the start
C -0.38 0.89 -0.65
C 0.06 1.67 -1.81
O -1.40 0.03 -0.85
C 0.20 0.81 0.61
C 1.40 1.60 1.03
O 2.08 2.27 0.30
O 1.60 1.43 2.34
H 0.10 1.03 -2.70
H 0.99 2.19 -1.63
H -0.74 2.40 -2.00
H -0.47 0.51 1.42
H 0.39 -0.51 0.32
H 2.38 1.94 2.59
C -0.92 -1.30 -1.09
O -0.05 -1.69 -0.05
C -0.70 -2.35 1.08
H -1.80 -1.93 -1.13
H -0.34 -1.33 -2.01
H -1.56 -1.76 1.40
H -0.99 -3.34 0.76
H 0.05 -2.41 1.86

Product (Å), 90 kJ/mol from the start
C -0.22 0.87 -0.55
C 0.03 1.61 -1.80
O -1.25 -0.10 -0.66
C 0.31 1.00 0.67
C 1.38 1.99 1.01
O 1.93 2.72 0.24
O 1.64 1.92 2.32
H 0.25 0.93 -2.63
H 0.86 2.30 -1.68
H -0.87 2.16 -2.07
H -0.09 0.44 1.50
H 0.61 -1.48 0.31
H 2.33 2.57 2.52
C -0.82 -1.28 -1.14
O -0.10 -2.06 -0.02
C -0.97 -2.49 1.09
H -1.65 -1.93 -1.39
H -0.05 -1.23 -1.90
H -1.57 -1.64 1.41
H -1.58 -3.29 0.69
H -0.31 -2.85 1.87

Bond lengths, start to saddle to product (Å; atoms in order): C4–H12 1.09, 1.36, 2.53; H12–O15 2.33, 1.31, 0.98


CCC1CCN=N1 → C1=NNCC1.C=C (loss of ethylene)

Start (Å)
C -1.69 0.53 -0.63
N -0.72 1.45 -1.29
N 0.40 0.95 -1.39
C 0.49 -0.41 -0.79
C -0.96 -0.81 -0.52
C 1.39 -0.33 0.44
C 0.85 0.55 1.55
H -1.93 0.98 0.33
H -2.60 0.51 -1.23
H 0.97 -1.05 -1.54
H -1.32 -1.50 -1.28
H -1.09 -1.27 0.45
H 2.37 0.04 0.11
H 1.55 -1.35 0.81
H 0.70 1.57 1.21
H -0.10 0.18 1.93
H 1.55 0.58 2.39

Saddle point (Å), 256 kJ/mol above the start
C -1.55 0.44 -0.41
N -0.45 1.41 -0.69
N 0.52 0.77 -1.35
C 0.48 -0.52 -1.02
C -0.92 -0.94 -0.60
C 1.41 -0.31 0.73
C 0.80 0.73 1.45
H -1.94 0.61 0.59
H -2.34 0.63 -1.13
H 1.14 -1.20 -1.54
H -1.40 -1.51 -1.40
H -0.93 -1.56 0.30
H 2.41 -0.16 0.37
H 1.18 -1.33 1.00
H 0.06 1.48 0.38
H 0.01 0.49 2.16
H 1.37 1.62 1.67

Product (Å), 101 kJ/mol from the start
C -1.36 -0.22 -0.59
N -0.35 0.78 -0.99
N 0.78 0.08 -1.42
C 0.43 -1.10 -1.76
C -1.04 -1.36 -1.56
C 1.42 0.65 1.85
C 0.83 1.61 2.56
H -1.19 -0.55 0.44
H -2.36 0.18 -0.69
H 1.15 -1.77 -2.20
H -1.57 -1.23 -2.51
H -1.27 -2.34 -1.17
H 2.14 0.87 1.08
H 1.18 -0.39 2.01
H -0.08 1.40 -0.24
H 0.10 1.38 3.33
H 1.06 2.65 2.40

Changing bonds at start, saddle and product (Å; atoms numbered as listed): C4–C6 1.53, 1.99, 4.13; C7–H15 1.09, 1.50, 2.96; N2–H15 2.88, 1.19, 1.01